Computed reactions, easiest found (gas phase, no zero-point energy; products apart; from a machine-learned potential)

reactant: NC(S)N(O)C=O
product: NC=S.O/C=N\O
reaction energy: 25 ± 2 kJ/mol
barrier: 142 ± 2 kJ/mol

reactant: NC(S)N(O)C=O
product: NC=S.O=CNO
reaction energy: 21 ± 2 kJ/mol
barrier: 175 ± 2 kJ/mol

reactant: NC(S)N(O)C=O
product: N/C(S)=N/C=O.O
reaction energy: -126 ± 2 kJ/mol
barrier: 305 ± 2 kJ/mol

reactant: NC(S)N(O)C=O
product: NC(S)N=C=O.O
reaction energy: -134 ± 2 kJ/mol
barrier: 337 ± 9 kJ/mol

reactant: NC(S)N(O)C=O
product: NCS.O=CN=O
reaction energy: 178 ± 9 kJ/mol
barrier: 487 ± 2 kJ/mol


reactant: O=C1CO[C@]2(S)N[C@@H]2O1
product: N=CC1(S)OCC(=O)O1
reaction energy: -72 ± 3 kJ/mol
barrier: 151 ± 3 kJ/mol

reactant: O=C1CO[C@]2(S)N[C@@H]2O1
product: NC1OC(=O)COC1=S
reaction energy: -99 ± 3 kJ/mol
barrier: 154 ± 3 kJ/mol

reactant: O=C1CO[C@]2(S)N[C@@H]2O1
product: O=C(CO)OC1NC1=S
reaction energy: 29 ± 3 kJ/mol
barrier: 173 ± 3 kJ/mol

reactant: O=C1CO[C@]2(S)N[C@@H]2O1
product: N=C1OCC(=O)OC1S
reaction energy: -89 ± 3 kJ/mol
barrier: 202 ± 3 kJ/mol

reactant: O=C1CO[C@]2(S)N[C@@H]2O1
product: O=C(O)COC1(S)C=N1
reaction energy: 59 ± 3 kJ/mol
barrier: 234 ± 3 kJ/mol

reactant: O=C1CO[C@]2(S)N[C@@H]2O1
product: O=C1COC(=S)NCO1
reaction energy: -102 ± 3 kJ/mol
barrier: 252 ± 3 kJ/mol

reactant: O=C1CO[C@]2(S)N[C@@H]2O1
product: O=C(CO)OC1N=C1S
reaction energy: 32 ± 3 kJ/mol
barrier: 256 ± 3 kJ/mol


reactant: CC(=O)C1CN(C)C1=N
product: C=CC(C)=O.CN=C=N
reaction energy: 77 ± 3 kJ/mol
barrier: 216 ± 3 kJ/mol

reactant: CC(=O)C1CN(C)C1=N
product: C/C(O)=C1/CN(C)C1=N
reaction energy: 44 ± 3 kJ/mol
barrier: 293 ± 3 kJ/mol

reactant: CC(=O)C1CN(C)C1=N
product: CNCC(C#N)C(C)=O
reaction energy: -37 ± 3 kJ/mol
barrier: 315 ± 3 kJ/mol

reactant: CC(=O)C1CN(C)C1=N
product: CC(=O)C1=C(N)N(C)C1
reaction energy: 24 ± 3 kJ/mol
barrier: 338 ± 3 kJ/mol

reactant: CC(=O)C1CN(C)C1=N
product: CC(=O)CCN(C)C#N
reaction energy: -22 ± 3 kJ/mol
barrier: 346 ± 3 kJ/mol